Reactions found by calculation (electronic energies, gas phase; relative to separate molecules; from a machine-learned potential)

COC(=O)/[CH:2]=[CH:1]/O.[O+](=[O:3])[O-:4] → COC(=O)[C@@H:2]1[C@@H:1](O)[O:4]O[O:3]1 ([3+2] cycloaddition): formed C1–O4, C2–O3; barrier 5.0 ± 0.4 kcal/mol; ΔE -51.2 ± 0.4 kcal/mol

COC(=O)/[CH:1]=C/[OH:2].[O+](=[O:3])[O-:4] → COC(=O)[CH:1](C=[O:2])[O:4]O[OH:3] (addition): broken O2–H5; formed C1–O4, H5–O3; barrier 11.0 ± 2.1 kcal/mol; ΔE -40.7 ± 0.4 kcal/mol